[R]CS(=O)(=O)Cl with dimethylamine (addition): calculated barriers for 7 substituents R (gas phase, no zero-point energy; relative to separate molecules; closed-shell steps only; lowest routes found; machine-learned potential, ±0.03 eV)

R = ethyl: CCCS(=O)(=O)Cl.CNC → CCCS(=O)(O)(Cl)N(C)C

R,barrier / eV,reaction energy / eV
fluoro,1.96,+1.27
trifluoromethoxy,1.99,+1.52
trifluoromethyl,2.04,+1.78
ethyl,2.07,+1.67
mercapto,2.14,+1.72
dimethylphosphino,2.29,+2.04
2-hydroxyethyl,3.18,+3.13